Calculated relative energies of isomers, kcal/mol (electronic energies, gas phase; best shapes found; ±0.6 kcal/mol)

isomer,energy
N/C=C/CC(O)OS,0
N[C@@H]1CC[C@H](OO)S1,29
N/C=C/CC(S)OO,45

isomer,energy
CNC(O)/C(Cl)=C/C=N,0
CNC(O)/C(Cl)=C\C=N,3
CN[C@@H](O)[C@]1(Cl)CC=N1,9
CN[C@@H](O)[C@]1(Cl)C=CN1,16
CN[C@H]1O[C@@H]2CN[C@@]21Cl,23
CN[C@@H](O)[C@]1(Cl)[C@@H]2CN21,32

isomer,energy
Cc1ccc(CC(C#N)C(=O)O)cc1,0
Cc1ccc(CC(C#N)=C(O)O)cc1,15
CC1=C[C@@H]2OC(=O)[C@H](C#N)C[C@H]2C=C1,30

isomer,energy
CC[C@H]1PCC[C@H]1N,0
CC[C@H]1P[C@H](C)[C@H]1N,13
C=C[C@@H](N)[C@H](P)CC,23

isomer,energy
COC(=O)CC(C(C)=O)C(=O)O,0
CO[C@@]1(O)C[C@H](C(C)=O)C(=O)O1,7
COC1(O)CC(C(=O)O)=C(C)O1,12
C=C1O[C@@](O)(OC)C[C@H]1C(=O)O,20
COC1=C[C@@H](C(=O)O)[C@@](C)(O)O1,23
COC1=CC(C(C)=O)C(O)(O)O1,33

isomer,energy
CC[C@@H]1[C@H](Br)NN[C@@H]1N,0
CC[C@@]1(Br)CNN[C@@H]1N,1
CCC(Br)CN/N=C\N,1
CCC(Br)CNNC=N,7